Computed reactions and barriers (gas phase, electronic energies; relative to the pair in contact; products in contact; machine-learned potential, ±0.5 kcal/mol)

[Br-].c1ccc([O:3][CH2:1][OH:2])cc1 → [Br-].[CH2:1]=[O:2].c1ccc([OH:3])cc1 (loss of formaldehyde): broken C1–O3, O2–H4; formed O3–H4; activation energy 42 kcal/mol   ΔE 2 kcal/mol

OC[O:1][c:2]1ccccc1.[Br-:3] → OC[O-:1].c1cc[c:2]([Br:3])cc1 (substitution at carbon): broken O1–C2; formed C2–Br3; activation energy 65 kcal/mol   ΔE 51 kcal/mol

---

OC[S:1][CH3:2].[Cl-:3] → OC[S-:1].[CH3:2][Cl:3] (substitution at carbon): broken S1–C2; formed C2–Cl3; activation energy 29 kcal/mol   ΔE 19 kcal/mol

C[S:2][CH2:1]O.[Cl-:3] → C[S-:2].O[CH2:1][Cl:3] (substitution at carbon): broken C1–S2; formed C1–Cl3; activation energy 34 kcal/mol   ΔE 13 kcal/mol

CS[CH2:1][OH:2].[Cl-:3] → CS[CH2:1][Cl:3].[OH-:2] (substitution at carbon): broken C1–O2; formed C1–Cl3; activation energy 52 kcal/mol   ΔE 38 kcal/mol

---

C=[O+:3][CH3:4].NC(C[OH:1])=[O:2] → C=[O:3].[NH2+]=C(C[O:1][CH3:4])[OH:2] (exchange): broken O1–H5, O3–C4; formed O1–C4, O2–H5; activation energy 9 kcal/mol   ΔE -20 kcal/mol